Calculated reactions, lowest barriers found (electronic energies, gas phase; relative to separate molecules; products apart, ions in contact; closed-shell steps only; from a machine-learned potential)

reactant: C#[N+][O-].CCOS(C)(=O)=O
product: CCOS1(C)(=O)OC=NO1
barrier: 36.5 ± 0.7 kcal/mol
reaction energy: +5.0 ± 0.7 kcal/mol

reactant: C#[N+][O-].CCOS(C)(=O)=O
product: CCOS(C)(=O)=O.[C-]#[N+]O
barrier: 46.9 ± 0.7 kcal/mol
reaction energy: +14.7 ± 0.7 kcal/mol

reactant: C#[N+][O-].CCOS(C)(=O)=O
product: C=C.CS(=O)(=O)O.[C-]#[N+]O
barrier: 48.0 ± 0.7 kcal/mol
reaction energy: +33.5 ± 0.8 kcal/mol

reactant: C#[N+][O-].CCOS(C)(=O)=O
product: CCOS(=O)O/C=N\OC
barrier: 73.0 ± 0.8 kcal/mol
reaction energy: -10.4 ± 0.7 kcal/mol

* * *

reactant: C#[N+][O-].CC(OS(C)(=O)=O)C(=O)O
product: C[C@@H](OS(C)(=O)=O)[C@]1(O)OC=NO1
barrier: 28.1 ± 0.9 kcal/mol
reaction energy: -26.7 ± 0.9 kcal/mol

reactant: C#[N+][O-].CC(OS(C)(=O)=O)C(=O)O
product: C[C@@H](OS(C)(=O)=O)[C@]1(O)C=NOO1
barrier: 34.1 ± 1.0 kcal/mol
reaction energy: +29.6 ± 0.9 kcal/mol

reactant: C#[N+][O-].CC(OS(C)(=O)=O)C(=O)O
product: CC(OS1(C)(=O)OC=NO1)C(=O)O
barrier: 37.0 ± 0.9 kcal/mol
reaction energy: +13.8 ± 0.9 kcal/mol

reactant: C#[N+][O-].CC(OS(C)(=O)=O)C(=O)O
product: C#N.CC(C(=O)O)[O+]([O-])S(C)(=O)=O
barrier: 72.2 ± 0.9 kcal/mol
reaction energy: +61.3 ± 0.9 kcal/mol

* * *

reactant: CCOS(C)(=O)=O.NN
product: CCOS(C)(=O)(O)NN
barrier: 53.5 ± 0.6 kcal/mol
reaction energy: +39.3 ± 0.6 kcal/mol

* * *

reactant: CS(=O)(=O)OCCC(F)(F)F.[N-]=[N+]=N
product: CS(=O)(O)(N=[N+]=[N-])OCCC(F)(F)F
barrier: 52.8 ± 1.0 kcal/mol
reaction energy: +44.4 ± 1.0 kcal/mol

reactant: CS(=O)(=O)OCCC(F)(F)F.[N-]=[N+]=N
product: CS1(=O)(OCCC(F)(F)F)NN=NO1
barrier: 74.2 ± 1.0 kcal/mol
reaction energy: +51.8 ± 1.0 kcal/mol

reactant: CS(=O)(=O)OCCC(F)(F)F.[N-]=[N+]=N
product: CS1(=O)(OCCC(F)(F)F)N=NNO1
barrier: 81.4 ± 1.0 kcal/mol
reaction energy: +70.6 ± 1.0 kcal/mol

* * *

reactant: CCOS(C)(=O)=O.[N-]=[N+]=N
product: CCOS1(C)(=O)NO1.N#N
barrier: 44.4 ± 2.1 kcal/mol
reaction energy: +28.8 ± 0.7 kcal/mol

reactant: CCOS(C)(=O)=O.[N-]=[N+]=N
product: CCOS(C)(=O)(O)N=[N+]=[N-]
barrier: 45.4 ± 0.7 kcal/mol
reaction energy: +38.8 ± 0.7 kcal/mol

reactant: CCOS(C)(=O)=O.[N-]=[N+]=N
product: CCOS1(C)(=O)NN=NO1
barrier: 59.6 ± 0.7 kcal/mol
reaction energy: +52.6 ± 0.7 kcal/mol

reactant: CCOS(C)(=O)=O.[N-]=[N+]=N
product: CCOS(=O)[O-].CN=[N+]=N
barrier: 84.4 ± 2.1 kcal/mol
reaction energy: +66.1 ± 2.1 kcal/mol

reactant: CCOS(C)(=O)=O.[N-]=[N+]=N
product: CCOS(C)=O.N#N.N=O
barrier: 89.2 ± 0.7 kcal/mol
reaction energy: +14.6 ± 0.7 kcal/mol

* * *

reactant: Br.CC(=O)C(C)OS(C)(=O)=O
product: C[C@@H](OS(C)(=O)=O)[C@](C)(O)Br
barrier: 20.7 ± 0.8 kcal/mol
reaction energy: -11.8 ± 0.8 kcal/mol

reactant: Br.CC(=O)C(C)OS(C)(=O)=O
product: C.CC(OS(C)(=O)=O)C(=O)Br
barrier: 61.7 ± 0.8 kcal/mol
reaction energy: -1.3 ± 0.8 kcal/mol

reactant: Br.CC(=O)C(C)OS(C)(=O)=O
product: C[C@@H](OBr)[C@@H](C)OS(C)(=O)=O
barrier: 89.6 ± 0.8 kcal/mol
reaction energy: +26.6 ± 0.8 kcal/mol